Calculated reactions (gas phase, electronic energies; closed-shell steps only; ±3 kJ/mol)

FC[C@@](F)(CS)[C@:1]1([F:2])[CH2:3][SiH2:4]1 → FCC(F)(CS)[C:1](=[CH2:3])[SiH2:4][F:2] (rearrangement): broken C1-F2, C3-Si4; formed F2-Si4; barrier 156 kJ/mol


C[Si@H]1[C@@H]2OCOS[C@@H:3]2[CH2:2][O:1]1 → C[Si@@H]([C@@H]1OCOS[C:3]1=[CH2:2])[OH:1] (rearrangement): broken O1-C2, C3-H4; formed O1-H4; barrier 316 kJ/mol

C[Si@@H]1OC[C@@H:1]2[C@H]1OC[O:3][S:2]2 → C[Si@@H]1OC[C:1](=[S:2])[C@H]1OC[OH:3] (rearrangement): broken C1-H4, S2-O3; formed O3-H4; barrier 336 kJ/mol

C[Si@@H]1OC[C@H:1]2SOC[O:2][C@@H]12 → C[Si@@H]1OC[C-:1]2SOC[OH+:2][C@@H]12 (hydrogen shift): broken C1-H3; formed O2-H3; barrier 381 kJ/mol